Isomers by computed energy, kcal/mol (gas phase, no zero-point energy; best shapes found; from a machine-learned potential, ±0.4 kcal/mol)

C=C1N=CCN1 < C/C=N\C1=NC1 < C1=NC2(C1)CN2 < C=C/N=C1/CN1 < C=CNC1=CN1
0.0, 35.1, 37.0, 38.2, 69.8

C[C@]1(CO)S[C@@]12CNS[C@H]2F < C/C(=C/O)[C@@]1(S)CNS[C@H]1F < CNSC(F)C(=S)/C(C)=C\O < C[C@@]1(CO)N2C[C@@]1(S)[C@H](F)S2
0.0, 3.8, 18.2, 22.6